Computed reactions and their energies (gas phase, electronic energies; reactants and products apart; closed-shell steps only; machine-learned potential, ±0.6 kcal/mol)

product, reaction energy (kcal/mol)

CC#C/N=C/N(C)N
C=N/C=N/C#CC.N	2  (loss of ammonia)
C=C=C=NCN(C)N	20  ([1,5] hydrogen shift)
C=CC(=C)N(C)C#N
CN(C#N)C1=CCC1	6  (ring closure (ring of 4))
C=C=CCN=C=NC	22  ([3,3] sigmatropic shift)
C=C=C=C.CN=C=N	47
[CH-]=C(C=C)[NH+](C)C#N	81  ([1,3] hydrogen shift)
C=C1C=CC(=N)N1C	-26
C=C1CCCN1C#N	-20
C#CNCNS.OCN/C=C/F
C=C(NCNS)C(F)/C=N\CO	-42  (addition)
CCC#CC1OCP(S)S1
CCC#CC(S)OCP=S	27
CCC=C=CSP(S)C=O	3
CC=C=C=COCP(S)S	26
CCC1=C=CSP(S)CO1	8  ([1,3] shift of a group)
CCC#CC(OC)SP=S	6
CC=C=C=CSP(S)CO	18
NNP[C@@]1(ON)CN[C@@H]1O
NCC(C=O)(ON)PNN	-8
CC(=S)NC(C)(C)O
CC(=N)S.CC(C)=O	22  (loss of acetone)
CC(=S)N=C(C)C.O	21  (loss of water)
C/C(S)=N/C(C)(C)O	12
CC(C)=N.CC(O)=S	21
C=C(S)NC(C)(C)O	21  ([1,3] hydrogen shift)
C[C@]1(O)C[C@@](C)(S)N1	21